Calculated relative energies of isomers, kcal/mol (gas phase, electronic energies; best shapes found; ±0.6 kcal/mol)

N=C/C=N\C(=O)P  0.0
C=N/C=N\C(=O)P  2.5
O=C(P)NC1C=N1  14.6
PC1N=CC=NO1  33.7
PC1=NC2CN2O1  40.4
P=C1NC2CN2O1  48.2

CNC12C=CP(CC1)C(=S)C2  0.0
C#C[C@]1(NC)CCP2S[C@H]2C1  15.1
C#CC1(NC)CCPC(=S)C1  31.0
C#CC1(NC)CCP=C(S)C1  33.3
C#CC1(NC)C=C(S)PCC1  35.6

C=C/C=C(\N)C(=O)CO  0.0
C/C=C/C(=N)C(=O)CO  3.7
N=C(C(=O)CO)C1CC1  11.5
NC1(C2CC2)OCC1=O  21.6
CCC1N=C1C(=O)CO  30.6

CSC(O)C(=O)CS(C)(=O)=O  0.0
CSC(O)C(=O)C=S(C)(=O)O  32.8
C=S(=O)(O)CC(=O)C(O)SC  48.3
C=S1(=O)CC(O)(C(O)SC)O1  57.9